Easiest reactions found, calculated (gas phase, electronic energies; reactants and products apart; closed-shell steps only; from a machine-learned potential)

CCN(CC)C(CO)SC

| product | barrier (kcal/mol) | reaction energy (kcal/mol) |
|---|---|---|
| CC[N+](C)(CC)C([S-])CO | 71 ± 1 | 19 ± 1 |
| CC[NH+](CC)C([CH-]O)SC | 73 ± 1 | 72 ± 1 |
| C=C(SC)N(CC)CC.O | 77 ± 1 | 9 ± 1 |
| C=O.CCN(CC)CSC | 90 ± 1 | 22 ± 1 |

* * *

CO[C@]1(C)C[C@H](N)[C@H]1O

| product | barrier (kcal/mol) | reaction energy (kcal/mol) |
|---|---|---|
| C=C(C)OC.N/C=C\O | 62 ± 2 | 14 ± 1 |
| CO[C@]1(C)C=C[C@H]1O.N | 74 ± 1 | 23 ± 1 |
| CC1=C(O)C(N)C1.CO | 76 ± 1 | 17 ± 1 |
| COC(C)(C=O)CCN | 79 ± 1 | -6 ± 1 |

* * *

CC=C=C=C(O)CP

| product | barrier (kcal/mol) | reaction energy (kcal/mol) |
|---|---|---|
| C/C=C1/[C-]=C(O)C[PH2+]1 | 24 ± 1 | 24 ± 1 |
| CC=C=CC(=O)CP | 46 ± 1 | -19 ± 1 |

* * *

CC1CCCC=C(ON)N1

| product | barrier (kcal/mol) | reaction energy (kcal/mol) |
|---|---|---|
| C=CCCCCC(=N)ON | 55 ± 1 | 4 ± 1 |
| C/C=C\CCCC(=N)ON | 58 ± 1 | 2 ± 1 |
| CC1CCCC=C=N1.NO | 60 ± 1 | 38 ± 1 |
| C=C[C@H](C)N[C@@H](C=C)ON | 74 ± 1 | 25 ± 1 |
| C/C=N\C(=C/CCC)ON | 104 ± 1 | 17 ± 1 |

* * *

C=NSC(=S)CCSC

| product | barrier (kcal/mol) | reaction energy (kcal/mol) |
|---|---|---|
| C#N.CSCCC(=S)S | 38 ± 1 | -1 ± 1 |
| C=N.CSCC=C1SS1 | 50 ± 1 | 27 ± 1 |
| C=CC(=S)SN=C.CS | 65 ± 1 | 23 ± 1 |
| C=NS.CSCC=C=S | 70 ± 1 | 34 ± 1 |

* * *

N=C1CC=CN1

| product | barrier (kcal/mol) | reaction energy (kcal/mol) |
|---|---|---|
| NC1=NC=CC1 | 51 ± 1 | -2 ± 1 |
| [NH-]C1=CCC=[NH+]1 | 60 ± 1 | 40 ± 1 |
| Nc1ccc[nH]1 | 70 ± 1 | -8 ± 1 |
| N=C/C=C\C=N | 72 ± 1 | 22 ± 1 |
| N#CC/C=C\N | 74 ± 1 | 4 ± 1 |
| [NH-]C1=CC=C[NH2+]1 | 77 ± 1 | 41 ± 1 |
| C/C=C\NC#N | 100 ± 1 | 13 ± 1 |

* * *

C/N=C1\BCC1.ClC(Cl)=C1NN1

| product | barrier (kcal/mol) | reaction energy (kcal/mol) |
|---|---|---|
| C/[NH+]=C1/CC[BH-]1C(Cl)(Cl)C1=NN1 | 6 ± 1 | -43 ± 1 |
| C/N=C/CCBN1NC1=C(Cl)Cl | 19 ± 1 | -62 ± 1 |

* * *

C=CN(CC=S)C(C)O

| product | barrier (kcal/mol) | reaction energy (kcal/mol) |
|---|---|---|
| C=CSC/C=N/C(C)O | 31 ± 1 | -6 ± 1 |
| C=CN1C[C@H](S)O[C@H]1C | 32 ± 1 | -10 ± 1 |
| C/C=N\CC=S.CC=O | 46 ± 1 | 13 ± 1 |
| C=CN(/C=C/S)C(C)O | 58 ± 1 | -2 ± 1 |
| C=CN1CCSOC1C | 68 ± 1 | 1 ± 1 |
| C.C=CN(C=O)CC=S | 81 ± 1 | -3 ± 1 |

* * *

CO[C@H](C)[C@]1(C)OC1(C)C

| product | barrier (kcal/mol) | reaction energy (kcal/mol) |
|---|---|---|
| C=C(C(C)OC)C(C)(C)O | 62 ± 1 | -5 ± 1 |
| COC(C)C(=O)C(C)(C)C | 63 ± 2 | -16 ± 1 |
| C=C(C)[C@@](C)(O)[C@@H](C)OC | 64 ± 1 | -6 ± 1 |
| CO/C(C)=C(\C)C(C)(C)O | 68 ± 1 | -4 ± 1 |
| COCCC1(C)OC1(C)C | 134 ± 2 | 3 ± 1 |

* * *

C[C@H]1C[C@@H](N)C[C@H]1C[SiH3]

| product | barrier (kcal/mol) | reaction energy (kcal/mol) |
|---|---|---|
| C[C@H](N)C[C@H](C)/C=C/[SiH3] | 90 ± 2 | 13 ± 1 |
| CC(C)C(C[SiH3])CC=N | 97 ± 1 | 13 ± 1 |
| C[C@@H](C[SiH3])[C@@H](C)CC=N | 100 ± 1 | 11 ± 1 |
| C=CCC(N)CCC[SiH3] | 103 ± 1 | 17 ± 1 |

* * *

CC(=C=C(O)F)C(C)Cl

| product | barrier (kcal/mol) | reaction energy (kcal/mol) |
|---|---|---|
| C/C(=C/C(=O)F)C(C)Cl | 41 ± 1 | -41 ± 1 |
| CC(=C=C=O)C(C)Cl.F | 45 ± 1 | 3 ± 1 |
| C=CCl.CC#CC(O)F | 61 ± 1 | 24 ± 1 |
| C.CC(Cl)C#CC(=O)F | 74 ± 1 | 2 ± 1 |
| CC#CC(=O)F.CCCl | 77 ± 1 | 0 ± 1 |

* * *

CN1NCNC=C1S

| product | barrier (kcal/mol) | reaction energy (kcal/mol) |
|---|---|---|
| C[NH+]1NCNC=C1[S-] | 36 ± 1 | 17 ± 1 |
| C/N=C(\S)C=N.C=N | 38 ± 1 | 3 ± 1 |
| CN1NCNCC1=S | 40 ± 1 | -14 ± 1 |
| C=NN(C)C(S)C=N | 61 ± 1 | 9 ± 1 |
| CN1[NH2+]C[N-]C=C1S | 64 ± 1 | 39 ± 1 |
| CN/C(S)=C\NC=N | 71 ± 1 | -21 ± 1 |